Computed reactant, transition state and product (gas phase, electronic energies; ±0.03 eV)

CC#CC(Br)(C=O)CCC → C=CC.CC=C=C(Br)C=O (loss of propene)

Reactant (Å):
C 0.865 -1.105 3.105
C 0.177 -0.473 1.984
C -0.367 0.067 1.053
C -1.078 0.680 -0.057
Br -0.654 2.587 -0.137
C -2.582 0.526 0.205
O -3.405 1.392 0.133
C -0.790 -0.010 -1.408
C 0.641 -0.475 -1.650
C 1.691 0.625 -1.724
H 1.939 -0.944 3.029
H 0.679 -2.177 3.115
H 0.522 -0.688 4.050
H -2.847 -0.520 0.444
H -1.124 0.667 -2.196
H -1.438 -0.893 -1.447
H 0.913 -1.189 -0.872
H 0.634 -1.030 -2.591
H 2.654 0.203 -2.010
H 1.813 1.127 -0.767
H 1.420 1.381 -2.461

Transition state (Å), 2.33 eV above it:
C 1.295 -1.277 2.207
C 0.388 -0.464 1.371
C -0.571 0.355 1.344
C -1.438 1.037 0.539
Br -1.264 2.935 0.444
C -2.824 0.524 0.392
O -3.774 1.166 0.024
C -0.761 0.330 -1.424
C 0.420 -0.419 -1.316
C 1.751 0.231 -1.626
H 2.332 -1.090 1.934
H 1.099 -2.337 2.058
H 1.162 -1.042 3.260
H -2.896 -0.555 0.620
H -0.708 1.371 -1.711
H -1.682 -0.176 -1.675
H 0.522 -0.576 0.042
H 0.335 -1.472 -1.568
H 2.579 -0.333 -1.199
H 1.783 1.240 -1.214
H 1.913 0.300 -2.702

Product (Å), at 0.74 eV:
C 1.095 -1.011 2.707
C 0.514 -0.545 1.406
C -0.468 0.308 1.297
C -1.485 1.124 1.165
Br -1.246 2.991 1.003
C -2.867 0.606 1.075
O -3.846 1.288 0.910
C -0.672 0.139 -2.079
C 0.454 -0.516 -2.356
C 1.810 0.115 -2.381
H 2.161 -0.789 2.743
H 0.981 -2.090 2.803
H 0.609 -0.530 3.551
H -2.921 -0.491 1.162
H -0.665 1.195 -1.843
H -1.630 -0.362 -2.082
H 0.931 -0.931 0.481
H 0.403 -1.574 -2.589
H 2.491 -0.385 -1.689
H 1.756 1.168 -2.109
H 2.257 0.038 -3.372

Changing bonds at start, saddle and product (Å; atoms numbered as listed): C4-C8 1.54, 2.19, 3.49; C9-H17 1.09, 1.37, 2.91; C2-H17 3.04, 1.34, 1.09


CN1CC[C@@H](C#N)[C@@H]1O → CNCCC(C#N)C=O

Reactant (Å):
C 1.702 -0.514 -1.169
N 0.724 0.368 -0.555
C -0.611 0.275 -1.155
C -1.552 0.663 -0.026
C -0.869 0.001 1.179
C -1.118 -1.442 1.184
N -1.289 -2.585 1.152
C 0.617 0.277 0.887
O 0.968 1.509 1.491
H 1.811 -0.250 -2.219
H 2.668 -0.383 -0.687
H 1.412 -1.570 -1.106
H -0.819 -0.752 -1.483
H -0.691 0.930 -2.021
H -1.554 1.741 0.124
H -2.570 0.319 -0.182
H -1.158 0.423 2.138
H 1.264 -0.505 1.287
H 1.305 2.048 0.770

Transition state (Å), 1.44 eV above it:
C 1.765 -0.410 -1.153
N 0.743 0.393 -0.487
C -0.602 0.338 -1.089
C -1.536 0.693 0.059
C -0.897 -0.042 1.246
C -1.154 -1.480 1.159
N -1.304 -2.621 1.028
C 0.608 0.251 1.051
O 0.981 1.510 1.363
H 1.881 -0.069 -2.179
H 2.706 -0.284 -0.624
H 1.481 -1.461 -1.152
H -0.792 -0.678 -1.441
H -0.661 1.020 -1.934
H -1.502 1.761 0.265
H -2.563 0.394 -0.134
H -1.217 0.339 2.212
H 1.247 -0.564 1.411
H 1.055 1.461 0.007

Product (Å), at 0.37 eV:
C 1.641 -0.416 -1.751
N 0.870 0.255 -0.714
C -0.554 0.286 -1.009
C -1.328 0.757 0.210
C -0.905 -0.028 1.462
C -0.956 -1.473 1.241
N -0.973 -2.614 1.049
C 0.493 0.400 1.915
O 0.746 1.559 2.122
H 1.478 0.003 -2.750
H 2.700 -0.352 -1.514
H 1.361 -1.469 -1.772
H -0.854 -0.734 -1.256
H -0.802 0.914 -1.874
H -1.131 1.808 0.420
H -2.398 0.643 0.040
H -1.581 0.215 2.285
H 1.224 -0.402 2.090
H 1.212 1.200 -0.587

Bond lengths, start to saddle to product (Å; atoms in order): N2-C8 1.45, 1.55, 2.66; O9-H19 0.96, 1.36, 2.77; N2-H19 2.22, 1.22, 1.01